Easiest computed reactions found for C#CC/C=C/C=O, by partner (electronic energies, gas phase; relative to separate molecules)

- formaldehyde oxide → C#CC[C@H]1OOC[C@@H]1C=O (barrier -3.0 ± 0.4 kcal/mol, reaction energy -62.3 ± 0.4 kcal/mol)
- ozone → C#CC[C@H]1OOO[C@@H]1C=O (barrier 5.2 ± 0.5 kcal/mol, reaction energy -51.3 ± 0.4 kcal/mol)
- nitrone → C#CC[C@H]1CN(C)O[C@@H]1C=O (barrier 9.1 ± 0.8 kcal/mol, reaction energy -29.9 ± 0.8 kcal/mol)
- hydrogen chloride → C#CCC(Cl)/C=C\O (barrier 10.2 ± 0.6 kcal/mol, reaction energy -8.6 ± 0.6 kcal/mol)
- formonitrile oxide → C#CC[C@H]1ON=C[C@@H]1C=O (barrier 12.1 ± 0.7 kcal/mol, reaction energy -42.6 ± 0.7 kcal/mol)
- phosphaethene → C#C/C=C/C(C=O)PC (barrier 17.2 ± 0.6 kcal/mol, reaction energy -30.1 ± 0.6 kcal/mol)
- furan → C#CC[C@H]1[C@H](C=O)[C@@H]2C=C[C@H]1O2 (barrier 17.9 ± 0.5 kcal/mol, reaction energy -11.2 ± 0.5 kcal/mol)
- isoprene → C#CC[C@H]1CC(C)=CC[C@@H]1C=O (barrier 18.9 ± 0.5 kcal/mol, reaction energy -42.0 ± 0.5 kcal/mol)
- 2-methoxybutadiene → C#C/C=C\[C@H](C=O)[C@@](C)(C=C)OC (barrier 29.4 ± 0.6 kcal/mol, reaction energy -15.4 ± 0.5 kcal/mol)
- phosphine → C#CCC(P)/C=C\O (barrier 34.8 ± 0.6 kcal/mol, reaction energy -14.3 ± 0.6 kcal/mol)
- methanethiol → C#CCCC(C=O)SC (barrier 42.8 ± 2.1 kcal/mol, reaction energy -23.1 ± 0.6 kcal/mol)
- silane → C#CCCC([SiH3])C=O (barrier 49.3 ± 0.6 kcal/mol, reaction energy -29.7 ± 0.6 kcal/mol)
- water → C=C(O)C/C=C/C=O (barrier 52.5 ± 0.3 kcal/mol, reaction energy -31.3 ± 0.3 kcal/mol)